Easiest reactions found, calculated (electronic energies, gas phase; products apart, ions in contact; closed-shell steps only; ±0.5 kcal/mol)

# CC[Si](C)(C)OC

| product | reaction energy (kcal/mol) | barrier (kcal/mol) |
|---|---|---|
| CC=[Si](C)C.CO | 77 | 76 |
| C=O.CC[SiH](C)C | 51 | 80 |
| C=[Si](C)OC.CC | 52 | 88 |
| C.C=[Si](CC)OC | 52 | 89 |
| CC.C[Si]1(C)CO1 | 41 | 94 |

# CC(=O)NCC(C)(N)[O-]

| product | reaction energy (kcal/mol) | barrier (kcal/mol) |
|---|---|---|
| C/C([O-])=N/CC(C)(N)O | -7 | 3 |
| C=C([O-])NCC(C)(N)O | 10 | 26 |
| C.C/C([O-])=N/CC(N)=O | -14 | 34 |
| CC(=O)N[CH-]C(C)(N)O | 32 | 47 |
| CC(=N)[O-].CC1(N)CO1 | 33 | 71 |

# COC(Cl)CC[O-]

| product | reaction energy (kcal/mol) | barrier (kcal/mol) |
|---|---|---|
| COC1CCO1.[Cl-] | -26 | 7 |
| C=COC.C=O.[Cl-] | -21 | 9 |
| CO[C]CCO.[Cl-] | 9 | 16 |
| CO[C-](Cl)CCO | 10 | 16 |
| CO/C=C\CO.[Cl-] | -32 | 29 |
| CO/C=C/CO.[Cl-] | -39 | 29 |
| COC(Cl)C[CH-]O | 33 | 60 |